Calculated barriers (electronic energies, gas phase; relative to separate molecules; ±2 kJ/mol)

**COCCF.F**

| product | barrier (kJ/mol) |
|---|---|
| COC(C)F.F | 206 |

**COCN=[N+]=CBr**

| product | barrier (kJ/mol) |
|---|---|
| C=O.C=[NH+]/N=C\Br | 164 |
| C[N+]1(/N=C\Br)CO1 | 295 |